Lowest calculated barriers found (electronic energies, gas phase; reactants and products apart; closed-shell steps only; machine-learned potential)

Reactions of N[C@@H]1CS[C@]2(CCN2)C1

| product | barrier (kJ/mol) | reaction energy (kJ/mol) |
|---|---|---|
| NC(CS)CC1=NCC1 | 178 ± 3 | 53 ± 3 |
| CSC1(CC=N)CCN1 | 423 ± 3 | 62 ± 3 |

Reactions of BO.CC(C)CC#N

| product | barrier (kJ/mol) | reaction energy (kJ/mol) |
|---|---|---|
| CC(C)C/C=N/BO | 87 ± 2 | -112 ± 2 |
| BN=C(O)CC(C)C | 129 ± 2 | 0 ± 2 |
| BOC(=N)CC(C)C | 215 ± 2 | -7 ± 2 |

Reactions of C=CCS.S[C@@]1(Br)C[C@H]1Cl

| product | barrier (kJ/mol) | reaction energy (kJ/mol) |
|---|---|---|
| C[C@H](CS)S[C@@]1(Br)C[C@H]1Cl | 163 ± 3 | -108 ± 3 |
| SCCCS[C@@]1(Br)C[C@H]1Cl | 219 ± 3 | -106 ± 3 |

Reactions of C=CO.N#CCOC(F)(F)F

| product | barrier (kJ/mol) | reaction energy (kJ/mol) |
|---|---|---|
| N=C(CC=O)COC(F)(F)F | 88 ± 3 | -89 ± 3 |
| CC(O)N=C=COC(F)(F)F | 174 ± 3 | 22 ± 3 |
| O=CC/N=C/COC(F)(F)F | 175 ± 3 | -46 ± 3 |
| C=COC(=N)COC(F)(F)F | 216 ± 3 | -46 ± 3 |
| OCCN=C=COC(F)(F)F | 222 ± 3 | 44 ± 3 |

Reactions of CCC1=C(SN)C(=S)CC1

| product | barrier (kJ/mol) | reaction energy (kJ/mol) |
|---|---|---|
| CCC1=CCC(=S)C1=S.N | 271 ± 3 | 45 ± 3 |
| NSC1=C(S)CCC12CC2 | 361 ± 3 | 75 ± 3 |

Reactions of N#CN(N)C1=NSSN1N

| product | barrier (kJ/mol) | reaction energy (kJ/mol) |
|---|---|---|
| N#CN(N)/C(N=S=S)=N/N | 117 ± 9 | 21 ± 3 |
| N=C1NN2SSN=C2N1N | 300 ± 3 | -61 ± 3 |
| N#CN(N)C12NSSN1N2 | 327 ± 3 | 86 ± 3 |